Loss of water, calculated barrier and reaction energy (gas phase, no zero-point energy; products apart; closed-shell steps only)

barrier, reaction energy in kcal/mol
CC(O)(F)CCCCN → C/C(F)=C/CCCN.O: 78.6 ± 0.6, +21.9 ± 0.6
C=C(C)C1(O)CCCO1 → C=C(C)C1=CCCO1.O: 60.9 ± 0.4, +14.8 ± 0.4
CC1=CP[C@@H](C)[C@H](O)[C@H]1C → CC1=CP2[C@H]([C@H]1C)[C@@H]2C.O: 64.5 ± 0.7, +9.8 ± 0.7
C[C@@H]1CC(O)(O)O[C@H]1C → C[C@@H]1CC(=O)O[C@H]1C.O: 40.2 ± 0.4, -1.6 ± 0.4
CC1=C(O)C=CCB1 → CC1=C=C=CCB1.O: 94.6 ± 0.6, +78.3 ± 0.6
CC1(O)CCNN1 → CC1=NNCC1.O: 53.5 ± 0.5, +3.8 ± 0.5
CNC(N)(O)CO → CNC(=N)CO.O: 46.2 ± 0.5, +7.9 ± 0.5
C[C@@]1(O)C[C@@H](N)C(=O)S1 → CC1=CC(N)C(=O)S1.O: 74.2 ± 0.6, +14.0 ± 0.6
CC[C@@H](O)[C@H](C)P → CC/C=C(/C)P.O: 66.8 ± 0.5, +11.4 ± 0.5
CC(N(C)N)N(C)O → C=NC(C)N(C)N.O: 62.6 ± 0.6, -21.9 ± 0.6